Calculated barriers (gas phase, no zero-point energy; closed-shell steps only; from a machine-learned potential)

# C=CCN/C=C/CC(C)=O

| product | barrier (kJ/mol) | kind |
|---|---|---|
| C=CCC(C=N)CC(C)=O | 181 ± 3 | [3,3] sigmatropic shift |
| C=CC/[NH+]=C/C=C\C(C)[O-] | 219 ± 3 | [1,2] hydrogen shift |
| C=CC/N=C/CCC(C)=O | 271 ± 3 | [1,3] hydrogen shift |
| CC(=O)CC1CC=CNC1 | 301 ± 3 |  |

# C=CC(N/C=C\C(N)=O)C(C)(C)C

| product | barrier (kJ/mol) | kind |
|---|---|---|
| CC(C)(C)/C=C\CC(C=N)C(N)=O | 226 ± 4 | [3,3] sigmatropic shift |

# C=CC(N/C=C\C(N)=O)c1ccccc1

| product | barrier (kJ/mol) | kind |
|---|---|---|
| C=CC(/N=C/C=C(/N)O)c1ccccc1 | 52 ± 4 | [1,5] hydrogen shift |
| C=C/C(=N\C/C=C(/N)O)c1ccccc1 | 290 ± 4 |  |

# C=CCN/C=C\[N+](=O)[O-]

| product | barrier (kJ/mol) | kind |
|---|---|---|
| C=CC/N=C/C=[N+](/[O-])O | 52 ± 3 | [1,5] hydrogen shift |
| C=CCNC=C=[N+]([O-])O | 259 ± 3 | [1,3] hydrogen shift |

# C=CC(N/C=C\CN)NC(C)=O

| product | barrier (kJ/mol) | kind |
|---|---|---|
| C=C/C=N/C(C)=O.N/C=C\CN | 219 ± 4 |  |
| CC1=NC(N/C=C\CN)CCO1 | 335 ± 4 |  |

# C=CC(N/C=C\F)C1CCC1

| product | barrier (kJ/mol) | kind |
|---|---|---|
| N=CC(F)C/C=C/C1CCC1 | 139 ± 3 | [3,3] sigmatropic shift |
| N=CC(F)C/C=C\C1CCC1 | 179 ± 3 | [3,3] sigmatropic shift |
| C=CC(/C=C/CC)N/C=C\F | 333 ± 9 |  |

# C=CC(N)N/C=C\CC#N

| product | barrier (kJ/mol) | kind |
|---|---|---|
| N#CCC(C=N)C/C=C/N | 138 ± 3 | [3,3] sigmatropic shift |
| C=CC=N.N#CCCC=N | 178 ± 3 |  |
| C=C/C=N/C=C\CC#N.N | 195 ± 3 | loss of ammonia |
| C#N.C=C/C=N/C(N)C=C | 213 ± 3 | loss of hydrogen cyanide |
| C=C=CN.N#CCCC=N | 268 ± 3 |  |
| C=C[C@H](N)/N=C/[C@H]1CC1=N | 278 ± 3 |  |

# C=CC(CO)N/C=C/CC(=O)O

| product | barrier (kJ/mol) | kind |
|---|---|---|
| N=CC(C/C=C/CO)CC(=O)O | 131 ± 4 | [3,3] sigmatropic shift |
| C=C[C@H](CO)N[C@H]1C=C[C@@H](O)O1 | 259 ± 4 |  |
| C=CC(CO)N/C=C/C.O=C=O | 315 ± 4 | loss of carbon dioxide |

# C=CC(N/C=C/c1ccc(N)cc1)C(F)(F)F

| product | barrier (kJ/mol) | kind |
|---|---|---|
| C[C@H]1[C@@H](c2ccc(N)cc2)C=N[C@H]1C(F)(F)F | 296 ± 5 |  |

# C=CNC(C=C)c1ccncc1

| product | barrier (kJ/mol) | kind |
|---|---|---|
| N=CCC/C=C/c1ccncc1 | 173 ± 4 | [3,3] sigmatropic shift |
| N=CCC/C=C\c1ccncc1 | 174 ± 4 | [3,3] sigmatropic shift |
| C=C[C@H]1N[C@@H]2C[C@@H]3C=C1[C@H]2C=N3 | 237 ± 4 |  |
| C[C@H]1CC=N[C@H]1c1ccncc1 | 303 ± 4 |  |

# C=CC(N/C=C/C(F)F)C(=O)O

| product | barrier (kJ/mol) | kind |
|---|---|---|
| N=CC(C/C=C/C(=O)O)C(F)F | 148 ± 4 | [3,3] sigmatropic shift |
| C=C[C@H](N[C@@H](F)/C=C/F)C(=O)O | 211 ± 4 | [1,3] shift of a group |
| O=C(O)[C@H]1CC[C@H](C=C(F)F)N1 | 353 ± 4 |  |

# C=C/C=C/NC(C=C)[Si](C)(C)C

| product | barrier (kJ/mol) | kind |
|---|---|---|
| C=CC(C=N)C/C=C/[Si](C)(C)C | 150 ± 4 | [3,3] sigmatropic shift |